Calculated reactions, lowest barriers found (gas phase, electronic energies; reactants and products apart; closed-shell steps only; machine-learned potential)

Reactions of C/N=C/C(=N)Cl.C=C=S
1. C#CSC(NC)C(=N)Cl; barrier 22.7 ± 0.7 kcal/mol, ΔE -1.1 ± 0.6 kcal/mol  (addition)
2. C=CSC(N=C)C(=N)Cl; barrier 27.0 ± 0.6 kcal/mol, ΔE -15.1 ± 0.6 kcal/mol  (addition)
3. C=NC(CC=S)C(=N)Cl; barrier 36.7 ± 0.6 kcal/mol, ΔE -20.8 ± 0.6 kcal/mol  (addition)
4. C=NC(C(=N)Cl)C(C)=S; barrier 40.3 ± 0.8 kcal/mol, ΔE -24.2 ± 0.6 kcal/mol  (addition)
Reactions of CC(CCl)COC(C)(F)F
1. C=C(F)OCC(C)CCl.F; barrier 61.6 ± 0.7 kcal/mol, ΔE 29.4 ± 0.7 kcal/mol  (loss of hydrogen fluoride)
2. C=C(C)COC(C)(F)F.Cl; barrier 63.8 ± 0.7 kcal/mol, ΔE 18.5 ± 0.7 kcal/mol  (loss of hydrogen chloride)
3. C=C(C)CCl.CC(O)(F)F; barrier 71.6 ± 0.7 kcal/mol, ΔE 14.0 ± 0.7 kcal/mol
4. C=C(F)F.CC(CO)CCl; barrier 84.3 ± 0.7 kcal/mol, ΔE 37.8 ± 0.7 kcal/mol
Reactions of COC1=CC(ON)=NC(=S)C1
1. C=C(/C=C(\N=C=S)ON)OC; barrier 41.8 ± 0.8 kcal/mol, ΔE 21.8 ± 0.8 kcal/mol  (ring opening)
2. COC1=CC(=O)N(N)C(=S)C1; barrier 43.8 ± 0.9 kcal/mol, ΔE -35.9 ± 0.8 kcal/mol  ([1,3] shift of a group)
3. CC1C(=O)CC(=S)N=C1ON; barrier 71.0 ± 2.2 kcal/mol, ΔE -12.7 ± 0.8 kcal/mol  ([1,3] shift of a group)
4. COC1=CC(=S)N=C=C1.NO; barrier 114.8 ± 0.8 kcal/mol, ΔE 66.2 ± 0.8 kcal/mol
Reactions of C=C(C)[C@H](C)C[C@@]1(C)C[C@H]1C
1. C#CC.CCC[C@@]1(C)C[C@H]1C; barrier 117.2 ± 0.5 kcal/mol, ΔE 35.9 ± 0.4 kcal/mol
Reactions of C=C(NS)OC.CC1CN1C
1. CCC1CN1C.CO[C]NS; barrier 92.6 ± 0.8 kcal/mol, ΔE 31.9 ± 0.8 kcal/mol
Reactions of C[C@]12CCC[C@@]1(Br)C2=O
1. CC1=C(C(=O)Br)CCC1; barrier 24.1 ± 0.6 kcal/mol, ΔE -31.3 ± 0.6 kcal/mol
2. CC1=C(Br)CCC1.[C-]#[O+]; barrier 41.4 ± 2.1 kcal/mol, ΔE -18.9 ± 0.7 kcal/mol  (retro-[2+1] cycloaddition)